Calculated reactions, lowest barriers found (gas phase, electronic energies; relative to separate molecules; products apart, ions in contact; closed-shell steps only; machine-learned potential)

Start: CC[C@@H](N)[C@@](C)(N)CC
1. CCC(C)=N.CCCN; barrier 98.6 ± 0.6 kcal/mol, reaction energy +16.5 ± 0.6 kcal/mol
2. CCC(C)N.CCC=N; barrier 99.9 ± 0.7 kcal/mol, reaction energy +18.9 ± 0.6 kcal/mol
3. CC[C@@H](N)[C@@H](C)[C@@H](C)N; barrier 111.8 ± 0.6 kcal/mol, reaction energy +3.1 ± 0.6 kcal/mol


Start: N=C1OCSC2CN=C1C2
1. N#CC1=NCC(SCO)C1; barrier 56.9 ± 0.7 kcal/mol, reaction energy -13.3 ± 0.7 kcal/mol
2. N=C(OCS)C1=NC=CC1; barrier 69.3 ± 0.7 kcal/mol, reaction energy -10.4 ± 0.7 kcal/mol
3. N=C1OCSC2C=[NH+][C-]1C2; barrier 76.4 ± 0.7 kcal/mol, reaction energy +29.5 ± 0.7 kcal/mol  ([1,2] hydrogen shift)
4. N=C=C1CC(SCO)C=N1; barrier 80.7 ± 1.0 kcal/mol, reaction energy +11.7 ± 0.7 kcal/mol


Start: CC#CN1CO1.CNNCN
1. C=O.C[C-](C#N)[NH+](C)NCN; barrier 7.0 ± 0.8 kcal/mol, reaction energy -48.1 ± 0.8 kcal/mol
2. C/[NH+]=N/CN.CC=C=NC[O-]; barrier 26.8 ± 2.2 kcal/mol, reaction energy -2.6 ± 2.1 kcal/mol


Start: CCOCCCS
1. C=CCS.CCO; barrier 71.7 ± 0.5 kcal/mol, reaction energy +17.3 ± 0.5 kcal/mol  (loss of ethanol)
2. C=C.OCCCS; barrier 72.9 ± 0.5 kcal/mol, reaction energy +19.3 ± 0.5 kcal/mol  (loss of ethylene)
3. C=CCOCC.S; barrier 77.2 ± 0.5 kcal/mol, reaction energy +22.8 ± 0.5 kcal/mol  (loss of hydrogen sulfide)


Start: CNNC(C)(C)Cl
1. CN[NH+]=C(C)C.[Cl-]; barrier 18.8 ± 0.5 kcal/mol, reaction energy +4.1 ± 0.5 kcal/mol  (dissociation)
2. C[NH+]1NC1(C)C.[Cl-]; barrier 47.7 ± 0.5 kcal/mol, reaction energy +13.8 ± 0.5 kcal/mol  (loss of chloride)
3. C=N.CC(C)(N)Cl; barrier 80.3 ± 0.5 kcal/mol, reaction energy -4.2 ± 0.5 kcal/mol


Start: CC(S)=C=C(C)CN
1. C=N.CC#CC(C)S; barrier 52.5 ± 0.6 kcal/mol, reaction energy +25.6 ± 0.6 kcal/mol
2. CC1=C(C(C)CN)S1; barrier 53.7 ± 0.6 kcal/mol, reaction energy +11.8 ± 0.6 kcal/mol
3. C=C(C#CC)CN.S; barrier 61.3 ± 0.6 kcal/mol, reaction energy +20.6 ± 0.6 kcal/mol  (loss of hydrogen sulfide)
4. CC1=CC(C)(S)NC1; barrier 77.4 ± 0.6 kcal/mol, reaction energy -25.9 ± 0.6 kcal/mol


Start: CC1=C(C(F)=S)C2=COC2N1
1. Cc1[nH]cc(C=O)c1C(F)=S; barrier 4.8 ± 0.8 kcal/mol, reaction energy -60.4 ± 0.8 kcal/mol  (ring opening)
2. C#C/C(C(F)=S)=C(/C)NC=O; barrier 48.4 ± 2.1 kcal/mol, reaction energy -12.3 ± 0.8 kcal/mol
3. CC1=NC2OCC2=C1C(F)=S; barrier 67.6 ± 0.8 kcal/mol, reaction energy -0.8 ± 0.8 kcal/mol  ([1,5] hydrogen shift)
4. C=C1NC2OCC2=C1C(F)=S; barrier 77.0 ± 0.8 kcal/mol, reaction energy -0.2 ± 0.8 kcal/mol  ([1,5] hydrogen shift)


Start: C/C=C(/C)COC(C)=O
1. C=C(C)C(C)OC(C)=O; barrier 44.3 ± 0.4 kcal/mol, reaction energy -2.0 ± 0.4 kcal/mol  ([3,3] sigmatropic shift)
2. C/C=C(\CO)CC(C)=O; barrier 91.6 ± 0.4 kcal/mol, reaction energy +13.2 ± 0.4 kcal/mol
3. C[C@@H]1O[C@H]2C[C@]1(C)CO2; barrier 103.6 ± 0.5 kcal/mol, reaction energy +6.1 ± 0.4 kcal/mol


Start: C[C@@H]1C[C@H]1P.ClC1=NCO[C]1
1. C[C@@H]1C[C@H]1P[C@H]1OCN=C1Cl; barrier 5.2 ± 0.8 kcal/mol, reaction energy -64.5 ± 0.8 kcal/mol  (addition)
2. C[C@@H]1C[C@@]2(OCN=C2Cl)[C@H]1P; barrier 31.9 ± 0.8 kcal/mol, reaction energy -70.0 ± 0.8 kcal/mol


Start: COC[O+](C)CS(C)=O
1. CO.CS(=O)C[O+]1CC1; barrier 108.6 ± 0.6 kcal/mol, reaction energy +20.3 ± 0.6 kcal/mol  (loss of methanol)


Start: CC(=O)/C(=C\CO)CB(O)P
1. C/C(O)=C(\CB(O)P)C1CO1; barrier 38.2 ± 0.8 kcal/mol, reaction energy +18.5 ± 0.8 kcal/mol
2. CC1=C(CB(O)P)C(CO)O1; barrier 50.4 ± 0.8 kcal/mol, reaction energy +20.7 ± 0.8 kcal/mol  (ring closure (ring of 4))
3. C=C(CB(O)P)C(C)=O.C=O; barrier 94.8 ± 0.8 kcal/mol, reaction energy +18.2 ± 0.8 kcal/mol  (loss of formaldehyde)


Start: C=CC(=C=C=N)/C=C\O
1. O/C=C\C1=CCNC#C1; barrier 49.3 ± 0.6 kcal/mol, reaction energy +23.9 ± 0.6 kcal/mol  (ring closure (ring of 6))